Calculated barriers (gas phase, no zero-point energy; relative to separate molecules; from a machine-learned potential, ±2 kJ/mol)

Start: CN(C)C.O=CCF
→ OCCF.[CH]N(C)C: barrier 190 kJ/mol
→ COC(CF)N(C)C: barrier 228 kJ/mol
→ CN(C)CC(O)CF: barrier 301 kJ/mol